Computed reactant, transition state and product (gas phase, no zero-point energy; ±2 kJ/mol)

CC#CC1CCCC1=O → C=C=C1[C@@H]2CCC[C@]12O

Start (Å)
O 1.5 1.1 1.6
C 0.9 1.2 0.6
C 1.3 2.1 -0.6
C 0.1 2.0 -1.5
C -0.5 0.6 -1.3
C -0.4 0.4 0.2
C -0.5 -0.9 0.7
C -0.5 -2.1 1.1
C -0.4 -3.5 1.5
H 2.1 1.6 -1.0
H 1.6 3.1 -0.2
H 0.3 2.2 -2.6
H -0.7 2.8 -1.2
H -1.5 0.5 -1.6
H 0.1 -0.1 -1.8
H -1.2 1.0 0.7
H -0.5 -4.2 0.7
H -1.3 -3.7 2.2
H 0.5 -3.7 2.1

Saddle point (Å), 253 kJ/mol above the start
O 0.8 0.3 1.7
C 0.2 0.5 0.6
C 1.1 0.7 -0.7
C 0.1 1.5 -1.6
C -1.3 1.1 -1.2
C -1.2 0.4 0.2
C -1.0 -1.1 0.2
C -0.2 -1.9 0.8
C 0.8 -2.4 1.6
H 1.4 -0.2 -1.1
H 2.0 1.3 -0.4
H 0.3 1.4 -2.6
H 0.2 2.6 -1.3
H -2.0 1.9 -1.2
H -1.7 0.3 -1.9
H -1.9 0.7 0.9
H 1.6 -2.9 1.1
H 0.5 -2.7 2.6
H 1.0 -0.8 1.8

Product (Å), 149 kJ/mol from the start
O 0.9 1.1 2.0
C 0.5 0.6 0.7
C 1.3 1.0 -0.5
C 0.2 1.6 -1.5
C -1.1 0.9 -1.1
C -1.0 0.5 0.4
C -0.2 -0.7 0.6
C -0.2 -2.0 0.8
C -0.2 -3.3 0.9
H 1.8 0.1 -1.0
H 2.0 1.7 -0.2
H 0.4 1.5 -2.5
H 0.1 2.7 -1.2
H -2.0 1.6 -1.2
H -1.3 0.0 -1.7
H -1.7 0.8 1.1
H 0.1 -3.9 0.0
H -0.4 -3.8 1.8
H 1.5 0.4 2.4

Changing bonds at start, saddle and product (Å; atoms numbered as listed): C9–H19 1.09, 1.64, 4.34; O1–H19 4.89, 1.10, 0.96; C2–C7 2.51, 1.99, 1.47


CC[C@]12C[Si@H]1C[C@H]2C=O → CCC1=C[SiH]1C/C=C\O

Start (Å)
C 0.3 1.3 2.2
C -0.8 0.4 1.5
C -0.2 -0.4 0.3
C -0.9 -1.6 -0.2
Si 0.9 -1.8 -0.1
C 1.4 -0.7 -1.5
C 0.4 0.4 -0.9
C -0.7 0.9 -1.8
O -0.9 0.4 -2.9
H -0.2 1.8 3.1
H 0.6 2.1 1.5
H 1.1 0.7 2.5
H -1.1 -0.3 2.2
H -1.6 1.0 1.2
H -1.5 -2.1 0.6
H -1.5 -1.6 -1.1
H 1.6 -2.9 0.6
H 1.2 -1.0 -2.5
H 2.4 -0.3 -1.5
H 1.0 1.3 -0.5
H -1.3 1.6 -1.4

Saddle point (Å), 186 kJ/mol above the start
C 0.1 1.2 2.3
C -0.9 0.3 1.7
C -0.3 -0.6 0.5
C -0.9 -1.6 -0.3
Si 0.9 -1.7 -0.2
C 1.6 -0.6 -1.5
C 0.7 0.6 -1.2
C -0.6 0.8 -1.7
O -1.2 -0.1 -2.3
H -0.3 1.8 3.1
H 0.5 2.0 1.5
H 1.0 0.7 2.6
H -1.2 -0.4 2.4
H -1.8 0.8 1.3
H -1.8 -2.1 0.0
H -1.2 -1.1 -1.4
H 1.6 -2.8 0.4
H 1.4 -0.9 -2.6
H 2.6 -0.3 -1.4
H 1.2 1.5 -0.7
H -1.1 1.7 -1.5

Product (Å), 27 kJ/mol from the start
C -0.3 1.2 2.3
C -1.0 -0.2 2.3
C -0.5 -0.9 1.1
C -1.1 -1.5 0.0
Si 0.7 -1.6 -0.1
C 1.6 -0.6 -1.3
C 1.1 0.8 -1.5
C -0.1 1.1 -2.1
O -0.9 0.2 -2.7
H -0.6 1.8 3.2
H -0.7 1.8 1.4
H 0.7 1.2 2.3
H -0.6 -0.7 3.2
H -2.0 -0.1 2.3
H -2.2 -1.7 -0.3
H -0.7 -0.7 -2.4
H 1.4 -2.9 0.2
H 1.6 -1.1 -2.3
H 2.7 -0.5 -1.0
H 1.6 1.6 -1.0
H -0.4 2.1 -2.3

Bond lengths, start to saddle to product (Å; atoms in order): C3–C7 1.56, 2.34, 3.48; C4–H16 1.09, 1.28, 2.63; O9–H16 2.76, 1.31, 0.96